Calculated barriers (electronic energies, gas phase; from a machine-learned potential, ±0.6 kcal/mol)

C/N=C(\N)[C:1](C)(C=C=[NH:3])[SH:2] → C/N=C(N)/[C:1](C)=C/C#[N:3].[SH2:2] (loss of hydrogen sulfide): broken C1–S2, N3–H4; formed S2–H4; barrier 38.9 kcal/mol

CC(/C(N)=[N:1]/C)([SH:2])[CH:3]=[C:4]=N → CC1([S-:2])C(=[NH2+])[N:1](C)[C:4](=N)[CH2:3]1 (rearrangement): broken S2–H5; formed N1–C4, C3–H5; barrier 41.0 kcal/mol

C/N=[C:1](\[NH2:2])[C:3](C)(S)C=[C:4]=N → C/[C:3](S)=C\[CH:4]=N.CN=[C:1]=[NH:2] (fragmentation): broken C1–C3, N2–H5; formed C4–H5; barrier 71.0 kcal/mol

C/N=[C:1](\N)[C:2](C)(C=C=N)[SH:3] → C/N=[CH:1]\N.C[C:2](C=C=N)=[S:3] (fragmentation): broken C1–C2, S3–H4; formed C1–H4; barrier 81.2 kcal/mol


CC(C)/[CH:2]=C(\Cl)C=[CH2:1] → CC(C)[CH:2]1C(Cl)=C[CH2:1]1 (ring closure (ring of 4)): formed C1–C2; barrier 44.3 kcal/mol

C[CH:2](C)/C=C(\Cl)C=[CH2:1] → C[C:2](C)=C/C(Cl)=C\[CH3:1] ([1,5] hydrogen shift): broken C2–H3; formed C1–H3; barrier 70.6 kcal/mol

CC(/[CH:2]=C(\Cl)C=[CH2:1])[CH3:3] → C[C@@H]1[C@H:2](/C(Cl)=C\[CH3:1])[CH2:3]1 (rearrangement): broken C3–H4; formed C1–H4, C2–C3; barrier 75.1 kcal/mol

C=C/[C:1]([Cl:2])=[CH:3]/C(C)C → C=C/[CH:1]=[C:3](/C(C)C)[Cl:2] (rearrangement): broken C1–Cl2, C3–H4; formed C1–H4, Cl2–C3; barrier 82.9 kcal/mol


CS[N:1](C#[N:2])[CH2:3][SH:4] → CS[N:1]=C=[NH:2].[CH2:3]=[S:4] (fragmentation): broken N1–C3, S4–H5; formed N2–H5; barrier 41.8 kcal/mol

SC[N:3](C#[N:4])[S:2][CH3:1] → SC[N:3]=C=[NH:4].[CH2:1]=[S:2] (fragmentation): broken C1–H5, S2–N3; formed N4–H5; barrier 42.1 kcal/mol

CS[N:1](C#N)[CH2:2][SH:3] → CS[NH:1]C#N.[CH2:2]=[S:3] (fragmentation): broken N1–C2, S3–H4; formed N1–H4; barrier 50.3 kcal/mol


O/N=C/C1=C[CH2:1][O:2]1 → O/N=C/C(C=[CH2:1])=[O:2] (ring opening): broken C1–O2; barrier 28.7 kcal/mol

C1=C(/[CH:3]=[N:2]/[OH:1])OC1 → C1=C([C:3]#[N:2])OC1.[OH2:1] (loss of water): broken O1–N2, C3–H4; formed O1–H4; barrier 61.6 kcal/mol

O/[N:1]=C/C1=C[CH2:2]O1 → O[NH:1]/C=C1\C=[CH:2]O1 ([1,5] hydrogen shift): broken C2–H3; formed N1–H3; barrier 85.5 kcal/mol